Lowest calculated barriers found (electronic energies, gas phase; reactants and products apart; closed-shell steps only)

reactant: C=C=CN.CN
product: [CH2-]/C(=C\N)[NH2+]C
reaction energy: +106 ± 2 kJ/mol
barrier: 122 ± 2 kJ/mol

---

reactant: CC(O)CCl
product: CC(C)=O.Cl
reaction energy: +14 ± 1 kJ/mol
barrier: 234 ± 2 kJ/mol

reactant: CC(O)CCl
product: CCC=O.Cl
reaction energy: +42 ± 1 kJ/mol
barrier: 266 ± 2 kJ/mol

reactant: CC(O)CCl
product: C=C(C)O.Cl
reaction energy: +60 ± 1 kJ/mol
barrier: 270 ± 1 kJ/mol

reactant: CC(O)CCl
product: C=CCCl.O
reaction energy: +74 ± 1 kJ/mol
barrier: 307 ± 2 kJ/mol

reactant: CC(O)CCl
product: C/C=C\Cl.O
reaction energy: +64 ± 1 kJ/mol
barrier: 307 ± 2 kJ/mol

reactant: CC(O)CCl
product: CC(=O)CCl.[H][H]
reaction energy: +105 ± 1 kJ/mol
barrier: 393 ± 2 kJ/mol

reactant: CC(O)CCl
product: CC=O.CCl
reaction energy: +69 ± 1 kJ/mol
barrier: 394 ± 1 kJ/mol

---

reactant: C=N[C@@H]1C(=C)[C@H]1C=O
product: C#CC(/C=C\O)N=C
reaction energy: +32 ± 2 kJ/mol
barrier: 213 ± 2 kJ/mol

reactant: C=N[C@@H]1C(=C)[C@H]1C=O
product: C=NC1C=C1C.[C-]#[O+]
reaction energy: +38 ± 2 kJ/mol
barrier: 213 ± 2 kJ/mol

reactant: C=N[C@@H]1C(=C)[C@H]1C=O
product: C=CC(C=C=O)N=C
reaction energy: -57 ± 2 kJ/mol
barrier: 255 ± 2 kJ/mol

reactant: C=N[C@@H]1C(=C)[C@H]1C=O
product: C=C(C=C=O)/C=N/C
reaction energy: -116 ± 2 kJ/mol
barrier: 261 ± 2 kJ/mol

reactant: C=N[C@@H]1C(=C)[C@H]1C=O
product: C=C/C(=C\C=O)N=C
reaction energy: -97 ± 2 kJ/mol
barrier: 308 ± 3 kJ/mol

---

reactant: COCCC(O)CCl
product: COC/C=C\CCl.O
reaction energy: +75 ± 2 kJ/mol
barrier: 305 ± 2 kJ/mol

reactant: COCCC(O)CCl
product: COCC/C=C/Cl.O
reaction energy: +67 ± 2 kJ/mol
barrier: 305 ± 2 kJ/mol

reactant: COCCC(O)CCl
product: C=O.CCC(O)CCl
reaction energy: +40 ± 2 kJ/mol
barrier: 374 ± 9 kJ/mol

reactant: COCCC(O)CCl
product: CCOC.O=CCCl
reaction energy: +78 ± 2 kJ/mol
barrier: 399 ± 2 kJ/mol

reactant: COCCC(O)CCl
product: CCl.COCCC=O
reaction energy: +71 ± 2 kJ/mol
barrier: 408 ± 2 kJ/mol

reactant: COCCC(O)CCl
product: C.O[C@@H]1CCO[C@@H]1Cl
reaction energy: -8 ± 2 kJ/mol
barrier: 437 ± 9 kJ/mol

---

reactant: CSC(C)[SiH3]
product: CC[SiH2]SC
reaction energy: -102 ± 1 kJ/mol
barrier: 274 ± 2 kJ/mol

reactant: CSC(C)[SiH3]
product: C=C[SiH3].CS
reaction energy: +98 ± 2 kJ/mol
barrier: 279 ± 2 kJ/mol

reactant: CSC(C)[SiH3]
product: C=[S+][CH-]C.[SiH4]
reaction energy: +251 ± 1 kJ/mol
barrier: 311 ± 2 kJ/mol

---

reactant: CC[C@@H](O)[C@@](F)(Br)[C@@](C)(N)S
product: CC[C@@H](O)[C@@](F)(Br)[C@@](C)([NH3+])[S-]
reaction energy: +53 ± 3 kJ/mol
barrier: 135 ± 3 kJ/mol